Ring closure (ring of 4), calculated reaction energy (gas phase, electronic energies; closed-shell steps only; ±3 kJ/mol)

reaction energy in kJ/mol
C=C=C(S)C(C)=C=C=S → C=C1C(=C=S)C(C)=C1S: -55
C=C=C=NC=C=CN → C=C=C1N=C/C1=C\N: -67
CC1CN=C(C=C=S)C1 → CC1CC2=CC(=S)N2C1: +87
C=C1CN2CON=C2OC1=S → C1SC2=C1CN1CON=C1O2: +47
C=C/C=C(\C)SCF → CC1(SCF)C=CC1: +48
C=C(N)C(N)=O → NC1=C(N)OC1: +194